Computed reactant, transition state and product (electronic energies, gas phase; machine-learned potential, ±0.8 kcal/mol)

CCC(NN)N(C)NC → C=N.CCC(NC)NN

Start (Å)
C -2.5 -0.6 -0.8
C -1.9 -0.5 0.6
C -0.4 -0.6 0.6
N 0.1 -0.5 2.0
N 1.4 -1.1 2.2
N 0.2 0.3 -0.3
C 0.1 1.7 0.1
N 1.6 -0.0 -0.7
C 1.9 0.3 -2.0
H -2.2 -1.5 -1.3
H -2.2 0.3 -1.4
H -3.6 -0.6 -0.8
H -2.3 -1.3 1.2
H -2.2 0.4 1.1
H -0.1 -1.6 0.2
H -0.6 -1.0 2.6
H 1.6 -1.7 1.5
H 2.1 -0.3 2.2
H 0.7 1.9 1.0
H 0.5 2.4 -0.7
H -0.9 2.0 0.3
H 2.2 0.5 -0.0
H 3.0 0.1 -2.2
H 1.3 -0.3 -2.7
H 1.7 1.4 -2.3

Saddle point (Å), 67.0 kcal/mol above the start
C -2.4 -0.7 -0.9
C -1.8 -0.6 0.5
C -0.3 -0.6 0.6
N 0.2 -0.4 1.9
N 1.4 -1.2 2.1
N 0.3 0.4 -0.4
C -0.0 1.8 -0.1
N 1.8 0.2 -0.5
C 1.9 0.1 -2.0
H -2.0 -1.5 -1.4
H -2.1 0.2 -1.5
H -3.5 -0.7 -0.9
H -2.1 -1.4 1.1
H -2.1 0.3 1.0
H 0.1 -1.6 0.1
H -0.5 -0.8 2.5
H 2.0 -1.0 1.3
H 1.9 -0.7 2.8
H 0.3 2.1 0.9
H 0.4 2.4 -0.8
H -1.1 1.9 -0.1
H 2.2 1.0 -0.1
H 2.5 -0.8 -2.3
H 0.2 0.2 -1.4
H 2.4 1.0 -2.4

Product (Å), -7.8 kcal/mol from the start
C -2.7 -0.5 -0.8
C -2.1 -0.5 0.6
C -0.5 -0.4 0.5
N 0.0 -0.4 1.8
N 1.4 -0.7 1.9
N 0.0 0.7 -0.3
C -0.4 2.0 0.2
N 2.6 -0.9 -1.1
C 3.6 -0.4 -1.7
H -2.4 -1.3 -1.4
H -2.5 0.5 -1.3
H -3.8 -0.6 -0.7
H -2.3 -1.4 1.1
H -2.4 0.4 1.2
H -0.2 -1.3 -0.1
H -0.5 -1.1 2.4
H 1.7 -1.4 1.2
H 1.9 0.1 1.7
H -0.2 2.1 1.2
H 0.1 2.8 -0.4
H -1.5 2.2 0.1
H 2.0 -0.2 -0.8
H 4.4 -1.1 -2.0
H -0.2 0.6 -1.3
H 3.8 0.6 -2.0

Bond lengths, start to saddle to product (Å; atoms in order): N6–N8 1.42, 1.50, 3.16; C9–H24 1.09, 1.76, 4.02; N6–H24 2.66, 1.11, 1.01


O/C=C(\S)C(=S)P(F)OCO → O=C/C(S)=C(/S)P(F)OCO

Start (Å)
O 2.1 1.4 1.9
C 1.0 0.9 1.3
C 0.1 0.1 1.9
S 0.3 -0.3 3.6
C -1.0 -0.5 1.1
S -2.0 -1.7 1.6
P -1.5 0.0 -0.6
F -1.2 1.6 -0.6
O -0.2 -0.5 -1.3
C -0.2 -0.7 -2.7
O 0.3 0.4 -3.4
H 2.1 1.0 2.8
H 0.9 1.2 0.3
H 0.4 -1.6 3.4
H 0.4 -1.5 -3.0
H -1.3 -0.9 -3.0
H -0.3 1.1 -3.3

Saddle point (Å), 26.8 kcal/mol above the start
O 1.9 1.7 1.9
C 1.0 1.3 1.3
C -0.0 0.4 1.7
S 0.4 -0.2 3.4
C -1.0 -0.3 1.1
S -1.8 -1.6 1.8
P -1.5 -0.0 -0.6
F -1.3 1.6 -0.7
O -0.1 -0.5 -1.3
C -0.1 -0.8 -2.7
O 0.5 0.2 -3.4
H 1.7 -0.1 3.2
H 0.8 1.7 0.2
H 0.1 -1.5 3.1
H 0.5 -1.7 -2.8
H -1.1 -0.9 -3.0
H -0.1 1.0 -3.4

Product (Å), -1.7 kcal/mol from the start
O 2.1 1.6 1.8
C 1.1 1.1 1.2
C 0.2 0.2 1.8
S 0.5 -0.2 3.5
C -0.8 -0.4 1.2
S -1.9 -1.6 1.8
P -1.4 -0.1 -0.6
F -1.3 1.5 -0.6
O 0.0 -0.5 -1.3
C 0.0 -0.7 -2.7
O 0.4 0.5 -3.4
H 1.6 0.6 3.5
H 0.9 1.3 0.1
H -1.1 -1.9 2.9
H 0.8 -1.4 -2.9
H -1.0 -1.0 -3.0
H -0.3 1.1 -3.3

Changing bonds at start, saddle and product (Å; atoms numbered as listed): O1–H12 0.97, 2.22, 2.10; S4–H14 1.34, 1.37, 2.49; S4–H12 2.34, 1.35, 1.34; S6–H14 3.00, 2.38, 1.34


NO[C@H]1C(=S)C(=O)C[C@@H]1NS → NOC1=C(S)C(=O)CC1NS

Start (Å)
N 1.1 -2.6 -0.4
O -0.1 -1.9 -0.2
C 0.3 -0.5 -0.3
C 0.3 0.1 -1.7
S 0.4 -0.7 -3.1
C -0.1 1.5 -1.5
O -0.1 2.3 -2.4
C -0.5 1.8 -0.1
C -0.8 0.4 0.4
N -0.8 0.3 1.9
S 0.7 0.6 2.7
H 0.9 -3.5 0.2
H 1.0 -2.9 -1.4
H 1.2 -0.3 0.2
H 0.3 2.2 0.4
H -1.4 2.4 -0.0
H -1.8 0.0 0.1
H -1.1 -0.6 2.2
H 0.3 1.7 3.3

Saddle point (Å), 43.7 kcal/mol above the start
N 1.2 -2.2 -0.3
O -0.2 -2.0 -0.2
C -0.1 -0.5 -0.4
C 0.1 -0.0 -1.7
S 0.7 -0.8 -3.0
C -0.2 1.5 -1.5
O -0.1 2.3 -2.4
C -0.7 1.7 -0.1
C -1.0 0.3 0.4
N -0.8 0.2 1.9
S 0.8 0.2 2.5
H 1.5 -2.9 0.4
H 1.4 -2.4 -1.2
H 1.2 -0.9 -0.1
H 0.2 2.1 0.4
H -1.5 2.4 -0.1
H -2.1 0.1 0.3
H -1.3 -0.6 2.3
H 0.8 1.4 3.1

Product (Å), -10.3 kcal/mol from the start
N 0.9 -2.6 -0.3
O -0.0 -1.7 0.3
C -0.2 -0.5 -0.2
C 0.3 0.0 -1.4
S 1.2 -0.5 -2.8
C -0.2 1.4 -1.5
O -0.0 2.2 -2.4
C -0.9 1.7 -0.2
C -1.0 0.4 0.6
N -0.6 0.5 2.0
S 1.1 0.8 2.3
H 0.4 -3.5 -0.3
H 1.4 -1.8 -2.3
H 1.7 -2.7 0.3
H -0.3 2.4 0.4
H -1.9 2.2 -0.3
H -2.0 0.0 0.6
H -0.8 -0.3 2.5
H 0.9 2.0 2.8

Changing bonds at start, saddle and product (Å; atoms numbered as listed): N1–H13 1.02, 1.02, 2.22; C3–H14 1.10, 1.47, 2.88; N1–H14 2.40, 1.30, 1.02; S5–H13 2.86, 2.55, 1.34